Easiest reactions found, calculated (gas phase, electronic energies; reactants and products apart; closed-shell steps only; machine-learned potential)

reaction, barrier, reaction energy (kJ/mol)
CN/C=C(/Br)N(C)C(C)N >> C/N=C(\Br)CNC.CC=N  186 ± 3  +48 ± 3
CCC(C)(C)/C(C)=N/O >> CCC(C)(C)/C(C)=[NH+]/[O-]  234 ± 3  +52 ± 3
CCC(C)(C)/C(C)=N/O >> C.CCC(C)(C)C#[N+][O-]  319 ± 3  +123 ± 3
CCC(C)(C)/C(C)=N/O >> CCC(C)(C)C(C)N=O  350 ± 3  +79 ± 3
CCC(C)(C)/C(C)=N/O >> CCC(C)(C)C#N.CO  416 ± 3  -62 ± 3
C[C@]1(F)[C@H]2C=N[C@H]21 >> CC1(F)C=CN=C1  99 ± 9  -172 ± 2
C[C@]1(F)[C@H]2C=N[C@H]21 >> CC1(F)[C]N=CC1  203 ± 2  +78 ± 9
C[C@]1(F)[C@H]2C=N[C@H]21 >> C/C(F)=C1\CC=N1  240 ± 2  -79 ± 2
C[C@]1(F)[C@H]2C=N[C@H]21 >> C/C(F)=C1\C=CN1  254 ± 2  -50 ± 2
FCC1=CC=NOC1 >> C=C(/C=C\N=O)CF  142 ± 2  +95 ± 2
FCC1=CC=NOC1 >> FCC1=CONC=C1  217 ± 2  +41 ± 2
FCC1=CC=NOC1 >> FC[C@H]1[C@H]2C=NO[C@H]21  259 ± 2  +26 ± 2
FCC1=CC=NOC1 >> F/C=C1/C=CNOC1  304 ± 2  +30 ± 2
FCC1=CC=NOC1 >> FCC1=C[C]NOC1  315 ± 2  +145 ± 2
FCC1=CC=NOC1 >> N=C1C=C(CF)CO1  367 ± 2  -171 ± 2
CCOC(O)OC >> CCO.COC=O  169 ± 1  +6 ± 1
CCOC(O)OC >> CCOC=O.CO  174 ± 1  +7 ± 1
CCOC(O)OC >> C=C.COC(O)O  296 ± 1  +72 ± 1
CCOC(O)OC >> CCOC.O=CO  307 ± 1  +4 ± 1
CC(C)(C)/C=C(/N)C#N >> CC(C)(C)CC(=N)C#N  280 ± 3  -9 ± 3
CC(C)(C)/C=C(/N)C#N >> CC(C)(C)/[C-]=C(/[NH3+])C#N  283 ± 3  +263 ± 3
CC(C)(C)/C=C(/N)C#N >> CC(C)(C)C=C=N.[C-]#[NH+]  298 ± 3  +195 ± 3
CC(C)(C)/C=C(/N)C#N >> CC1(C)C=C(N)C(=N)C1  370 ± 3  -45 ± 3
CC(C)(C)/C=C(/N)C#N >> CC(C)(C)/C=C1/NC1=N  395 ± 3  +180 ± 3
CN[C@]12C[C@@]1(C)SC[C@H]2C >> C/N=C1\C[C@@H](C)SC[C@H]1C  323 ± 9  -53 ± 3
CN[C@]12C[C@@]1(C)SC[C@H]2C >> CN[C@]1([C@H](C)CS)C=C1C  374 ± 9  +174 ± 3
CN[C@]12C[C@@]1(C)SC[C@H]2C >> C=C[C@@]1(NC)C[C@@]1(C)SC  388 ± 9  +99 ± 3
CN[C@]12C[C@@]1(C)SC[C@H]2C >> CCCSC1(C)C/C1=N/C  457 ± 3  +113 ± 3
C/C=C1\COCCB1SC >> C=COC/C(BSC)=C\C  188 ± 3  +107 ± 3
C/C=C1\COCCB1SC >> C/C=C1\COB1SC.C=C  200 ± 3  +58 ± 3
C/C=C1\COCCB1SC >> C=CB(SC)/C(=C/C)CO  247 ± 3  +51 ± 3
C/C=C1\COCCB1SC >> C=C(CC)B(CC=O)SC  256 ± 3  -8 ± 3
C/C=C1\COCCB1SC >> C=C1B(SC)CCOC1C  323 ± 9  0 ± 3
C/C=C1\COCCB1SC >> C[C@H]1CSB2CCOC[C@@H]21  374 ± 3  -75 ± 3
CC(Br)C#N.O=C(CO)OCl >> C=O.CC(Br)C(=N)Cl.O=C=O  78 ± 9  -194 ± 3
CC(Br)C#N.O=C(CO)OCl >> CC(Br)C(=N)O/C(=C/O)OCl  180 ± 3  +70 ± 3
CC(Br)C#N.O=C(CO)OCl >> CC(Br)C(=N)OCC(=O)OCl  226 ± 3  -51 ± 3
CC(Br)C#N.O=C(CO)OCl >> CC(Br)(C#N)C(=O)CO.OCl  288 ± 3  +40 ± 3
CC1=CON1C#N.OCC(Cl)SO >> CC1=CON1C(=N)OSC(Cl)CO  199 ± 4  -75 ± 4
CC1=CON1C#N.OCC(Cl)SO >> C[C@]1(OC[C@@H](Cl)SO)CON1C#N  218 ± 4  -85 ± 4
C#CC#CC(C)(S)NN >> C#CC#CC(C)([S-])[NH2+]N  120 ± 3  +69 ± 3
C#CC#CC(C)(S)NN >> CC1(S)[C-]=C=C=C[NH+]1N  295 ± 3  +274 ± 3
C#CC#CC(C)(S)NN >> C.C#CC#CC(=S)NN  335 ± 3  +2 ± 3
CC(O)[SiH2]/N=C/O >> CC(O)[SiH2]NC=O  141 ± 2  -61 ± 2
CC(O)[SiH2]/N=C/O >> CC[SiH](O)/N=C/O  228 ± 2  -205 ± 2
CC(O)[SiH2]/N=C/O >> C[C@H]1O[C@@H](O)N[SiH2]1  248 ± 2  -10 ± 2
CC(O)[SiH2]/N=C/O >> C=C[SiH2]/N=C/O.O  276 ± 2  +41 ± 2
CC(O)[SiH2]/N=C/O >> CC=O.OCN=[SiH2]  288 ± 2  +222 ± 2